Computed activation energies (electronic energies, gas phase; closed-shell steps only; from a machine-learned potential)

reactant: CCCN(C)C
product: C=CC.CNC
barrier: 71.2 ± 0.4 kcal/mol

reactant: CCCN(C)C
product: [CH2-][NH+](C)CCC
barrier: 78.7 ± 0.5 kcal/mol

reactant: CCCN(C)C
product: C=C.CN(C)C
barrier: 82.7 ± 2.0 kcal/mol


reactant: ClCCCCCl
product: C=CCCCl.Cl
barrier: 61.3 ± 0.4 kcal/mol

reactant: ClCCCCCl
product: CC(Cl)CCCl
barrier: 74.7 ± 0.4 kcal/mol

reactant: ClCCCCCl
product: Cl.ClC1CCC1
barrier: 88.9 ± 0.4 kcal/mol

reactant: ClCCCCCl
product: C=CCCl.CCl
barrier: 93.6 ± 2.0 kcal/mol

reactant: ClCCCCCl
product: C=C.ClCCCl
barrier: 103.0 ± 0.4 kcal/mol


reactant: Fc1ccc(CCCOC(F)(F)F)cc1
product: C=C1C=CC(F)=CC1.C=COC(F)(F)F
barrier: 78.5 ± 1.1 kcal/mol


reactant: FC(F)CCCS
product: F.F/C=C\CCS
barrier: 69.0 ± 0.5 kcal/mol

reactant: FC(F)CCCS
product: F.F/C=C/CCS
barrier: 69.8 ± 0.5 kcal/mol

reactant: FC(F)CCCS
product: C=CCC(F)F.S
barrier: 74.3 ± 0.5 kcal/mol

reactant: FC(F)CCCS
product: C=S.CCC(F)F
barrier: 83.5 ± 0.5 kcal/mol

reactant: FC(F)CCCS
product: F.F[C@@H]1CC[C@H]1S
barrier: 99.6 ± 0.5 kcal/mol

reactant: FC(F)CCCS
product: FCC(F)CCS
barrier: 105.5 ± 0.5 kcal/mol


reactant: NCCCCC1CCC1
product: C=C.C=CCCCCN
barrier: 69.0 ± 2.1 kcal/mol


reactant: N#CCCCOC(F)(F)F
product: C=CCC#N.OC(F)(F)F
barrier: 67.6 ± 0.7 kcal/mol

reactant: N#CCCCOC(F)(F)F
product: C=C=N.C=COC(F)(F)F
barrier: 76.5 ± 0.7 kcal/mol

reactant: N#CCCCOC(F)(F)F
product: FC(F)(F)OC1CC[C]N1
barrier: 88.6 ± 0.8 kcal/mol

reactant: N#CCCCOC(F)(F)F
product: FC(F)(F)OC1=NCCC1
barrier: 95.3 ± 0.7 kcal/mol

reactant: N#CCCCOC(F)(F)F
product: FC(F)(F)/N=C1/CCCO1
barrier: 110.5 ± 0.7 kcal/mol


reactant: CC(=O)NCCCC(=O)O
product: CC(=O)N1CCCC1=O.O
barrier: 57.0 ± 0.7 kcal/mol

reactant: CC(=O)NCCCC(=O)O
product: C=C(O)O.C=CNC(C)=O
barrier: 74.6 ± 0.7 kcal/mol

reactant: CC(=O)NCCCC(=O)O
product: CC(=O)NCCC=C=O.O
barrier: 75.2 ± 0.7 kcal/mol

reactant: CC(=O)NCCCC(=O)O
product: C.O=C=NCCCC(=O)O
barrier: 87.1 ± 0.7 kcal/mol

reactant: CC(=O)NCCCC(=O)O
product: C=CCC(=O)O.CC(N)=O
barrier: 89.0 ± 0.7 kcal/mol

reactant: CC(=O)NCCCC(=O)O
product: C=NC(C)=O.CCC(=O)O
barrier: 102.5 ± 0.7 kcal/mol


reactant: OCCCS
product: C=C.C=O.S
barrier: 70.4 ± 0.3 kcal/mol

reactant: OCCCS
product: C=CCS.O
barrier: 71.5 ± 0.3 kcal/mol

reactant: OCCCS
product: C=CCO.S
barrier: 74.7 ± 0.3 kcal/mol

reactant: OCCCS
product: C=S.CCO
barrier: 82.8 ± 0.3 kcal/mol

reactant: OCCCS
product: OCCC=S.[H][H]
barrier: 83.0 ± 0.3 kcal/mol

reactant: OCCCS
product: C1COC1.S
barrier: 83.2 ± 0.4 kcal/mol

reactant: OCCCS
product: O=CCCS.[H][H]
barrier: 92.1 ± 0.4 kcal/mol

reactant: OCCCS
product: C=O.CCS
barrier: 92.7 ± 2.0 kcal/mol

reactant: OCCCS
product: C1COSC1.[H][H]
barrier: 97.6 ± 0.3 kcal/mol

reactant: OCCCS
product: CC(O)CS
barrier: 101.9 ± 0.4 kcal/mol

reactant: OCCCS
product: O/C=C\CS.[H][H]
barrier: 110.3 ± 0.3 kcal/mol


reactant: C=C(C)CCCCF
product: C=C(C)C.C=CCF
barrier: 59.4 ± 0.6 kcal/mol

reactant: C=C(C)CCCCF
product: C=CCCC(=C)C.F
barrier: 63.3 ± 0.6 kcal/mol

reactant: C=C(C)CCCCF
product: CC1(C)CCCC1F
barrier: 70.7 ± 2.1 kcal/mol

reactant: C=C(C)CCCCF
product: CC1(F)CCCCC1
barrier: 82.7 ± 0.6 kcal/mol

reactant: C=C(C)CCCCF
product: C[C@@H]1CC[C@@H](CF)C1
barrier: 103.5 ± 0.6 kcal/mol

reactant: C=C(C)CCCCF
product: C[C@@H]1CCC[C@H](F)C1
barrier: 105.4 ± 0.6 kcal/mol


reactant: OCCCCOC(F)(F)F
product: C1CCOC1.OC(F)(F)F
barrier: 60.8 ± 0.7 kcal/mol

reactant: OCCCCOC(F)(F)F
product: C=CCCO.OC(F)(F)F
barrier: 64.6 ± 0.7 kcal/mol

reactant: OCCCCOC(F)(F)F
product: O=C(F)F.OCCCCF
barrier: 71.3 ± 0.7 kcal/mol

reactant: OCCCCOC(F)(F)F
product: C=CCCOC(F)(F)F.O
barrier: 71.7 ± 0.7 kcal/mol

reactant: OCCCCOC(F)(F)F
product: C=O.CCCOC(F)(F)F
barrier: 94.0 ± 0.7 kcal/mol


reactant: O=C(CCCCO)OO
product: C=CCCC(=O)OO.O
barrier: 71.3 ± 0.4 kcal/mol

reactant: O=C(CCCCO)OO
product: C=C(O)OO.C=CCO
barrier: 74.6 ± 0.4 kcal/mol

reactant: O=C(CCCCO)OO
product: C=O.CCCC(=O)OO
barrier: 93.0 ± 0.4 kcal/mol


reactant: CN(C)CCCP(C)(C)=O
product: C=P(C)(O)CCCN(C)C
barrier: 57.6 ± 0.7 kcal/mol

reactant: CN(C)CCCP(C)(C)=O
product: CN(C)CCC=P(C)(C)O
barrier: 60.3 ± 0.7 kcal/mol

reactant: CN(C)CCCP(C)(C)=O
product: CN(C)C1CCP1(C)(C)O
barrier: 63.5 ± 0.7 kcal/mol

reactant: CN(C)CCCP(C)(C)=O
product: C=CN(C)C.C=P(C)(C)O
barrier: 83.3 ± 0.7 kcal/mol

reactant: CN(C)CCCP(C)(C)=O
product: C=P(C)(C)OCCN(C)C
barrier: 98.3 ± 0.7 kcal/mol

reactant: CN(C)CCCP(C)(C)=O
product: CN(C)P1(C)(C)CCCO1
barrier: 99.6 ± 0.8 kcal/mol

reactant: CN(C)CCCP(C)(C)=O
product: CN(C)CCC[PH]1(C)CO1
barrier: 120.7 ± 2.1 kcal/mol